Loss of formaldehyde, calculated barrier and reaction energy (electronic energies, gas phase; products apart; closed-shell steps only; ±0.02 eV)

barrier, reaction energy in eV
- C=C(NO)C(Br)OCO → C=C(NO)C(O)Br.C=O: 2.25, 0.66
- CCC(=S)CCO → C=C(S)CC.C=O: 1.70, 1.01
- OC[C@H]1O[C@H](Cl)NC1=S → C=O.SC1=COC(Cl)N1: 2.15, 1.73
- CC1(C=O)C=COC1=O → C=C1C=COC1=O.C=O: 3.04, 1.13
- COC(Cl)(Cl)C(C)=O → C=O.CC1OC1(Cl)Cl: 3.95, 1.56
- C=CC(CO)OC#N → C/C=C/OC#N.C=O: 2.13, 0.81